Ring opening, calculated reaction energy and barrier (electronic energies, gas phase)

reaction energy, barrier in kJ/mol
- C[C@]1(F)[C@H]2C=N[C@H]21 → CC1(F)C=CN=C1: -172 ± 2, 99 ± 9
- OCOC1=C(O)C1 → C=C([C]O)OCO: 41 ± 1, 149 ± 1
- CC1=C(F)N(C)N1 → C/N=C(/F)C(C)=N: -186 ± 2, 130 ± 2
- C=NC1=CC(/N=N/C)S1 → C=NC(=S)/C=C\N=N\C: -21 ± 3, 116 ± 3
- ClC1SC2=C1CC2 → C=C1SC(Cl)C1=C: -156 ± 2, 123 ± 2
- C=NC1=CC(/N=N/C)S1 → C=NC(=S)/C=C/N=N/C: -39 ± 3, 94 ± 3
- FC1=C2NN2CN1 → FC1=[C-][NH+]=NCN1: -80 ± 2, 80 ± 2
- C/N=C(\SC)N1C(C)=CC1C → C/C=C/C(C)=N/C(=N/C)SC: -67 ± 3, 118 ± 3
- O=C(CNO)C1C=CC1 → C=C/C=C/C(=O)CNO: -54 ± 3, 136 ± 3
- CC1=CC2=C(SC2)C1=S → C=C1C=C(C)C(=S)C1=S: -107 ± 3, 92 ± 9
- NC1=C(Cl)C2NSN12 → NC1=NSNC=C1Cl: -198 ± 2, 62 ± 3
- CC(C)C(=S)C1=CNC1 → C=C(C=N)C(=S)C(C)C: -46 ± 3, 127 ± 3
- CC[SiH2]C1=CCC1C → C=C/C(=C\C)[SiH2]CC: -36 ± 2, 168 ± 2
- CC1OC(F)=CC=C1N → C/C=C(N)\C=C/C(=O)F: -36 ± 3, 104 ± 3